Computed reactions, easiest found (gas phase, no zero-point energy; relative to separate molecules)

# C=CC(=C)C.OCC1CO1
1. CC(C)=CC[C@H](O)[C@@H]1CO1; barrier 2.31 ± 0.09 eV, ΔE = -1.03 ± 0.02 eV  (addition)
2. C=C(C)[C@H](C)OC[C@@H]1CO1; barrier 2.31 ± 0.02 eV, ΔE = -0.54 ± 0.02 eV  (addition)
3. CC(C)=CC[C@H]1O[C@@H]1CO; barrier 2.45 ± 0.02 eV, ΔE = -1.08 ± 0.02 eV  (addition)
4. C=C(C)CCOCC1CO1; barrier 2.49 ± 0.02 eV, ΔE = -0.43 ± 0.02 eV  (addition)
5. C/C=C(/C)C[C@H]1O[C@H]1CO; barrier 2.60 ± 0.02 eV, ΔE = -0.97 ± 0.02 eV  (addition)
6. C=C[C@H](C)COC[C@@H]1CO1; barrier 2.65 ± 0.02 eV, ΔE = -0.33 ± 0.02 eV  (addition)